Isomers by computed energy, kJ/mol (gas phase, electronic energies; best shapes found)

| isomer | energy |
|---|---|
| N#C[CH-]CC(=O)O | 0 |
| N#CC/C=C(/[O-])O | 14 ± 2 |
| N=C=CCC(=O)[O-] | 55 ± 2 |
| [CH2-]C(C#N)C(=O)O | 163 ± 2 |

| isomer | energy |
|---|---|
| N#CN1C(=O)CC(=O)NC1=O | 0 |
| N#Cn1c(O)cc(=O)[nH]c1=O | 34 ± 3 |
| N#CN1C(=O)CC(O)=NC1=O | 51 ± 3 |
| N#CN1C(=O)CC(=O)N=C1O | 75 ± 3 |
| CC(=O)N(C#N)C(=O)N=C=O | 78 ± 3 |
| N#CNC(=O)NC(=O)C=C=O | 121 ± 3 |
| N=C=NC(=O)NC(=O)C=C=O | 125 ± 3 |

| isomer | energy |
|---|---|
| C=C1CC(/C=N/C)(OCF)S1 | 0 |
| CN=C=C(CC(C)=S)OCF | 60 ± 3 |
| C=C(C)SN(C)C#COCF | 202 ± 3 |

| isomer | energy |
|---|---|
| C=CC([O-])(C=C)c1ccc(C#N)cc1 | 0 |
| C=CC(O)(C=C)c1[c-]cc(C#N)cc1 | 62 ± 4 |
| [CH-]=CC(O)(C=C)c1ccc(C#N)cc1 | 93 ± 4 |
| C=[C-]C(O)(C=C)c1ccc(C#N)cc1 | 103 ± 4 |

| isomer | energy |
|---|---|
| NCC/N=C\C(N)=O | 0 |
| NCCN=C=C(N)O | 177 ± 2 |
| N/C(O)=C1/[N-]CC[NH2+]1 | 222 ± 2 |

| isomer | energy |
|---|---|
| [C-]#[N+]C(F)C(C)(C)C=C | 0 |
| CC1(C)CC=C=NC1F | 61 ± 3 |
| CC1(C)CCC#[N+][C-]1F | 115 ± 3 |

| isomer | energy |
|---|---|
| COC1(C)CCSSN1 | 0 |
| CONC1(C)CCSS1 | 110 ± 3 |
| CO/N=C(\C)CCSS | 114 ± 3 |
| CONC1(C)CCS1=S | 207 ± 3 |

| isomer | energy |
|---|---|
| CC[C@@]1(Cl)OCC[C@]1(Cl)CO | 0 |
| C=C[C@](Cl)(CO)[C@@](O)(Cl)CC | 54 ± 3 |
| C/C=C(\Cl)C(Cl)(CO)CCO | 68 ± 3 |

| isomer | energy |
|---|---|
| C[Si](C)(C)[CH-]C#N | 0 |
| C#C[N-][Si](C)(C)C | 78 ± 2 |
| [CH2-][Si](C)(C)CC#N | 82 ± 2 |
| C[Si](C)(C)C#C[NH-] | 100 ± 2 |
| C[Si](C)(C)C1[C-]=N1 | 223 ± 2 |

| isomer | energy |
|---|---|
| C=C=N/C=C\C=C | 0 |
| C#CN1C=CCC1 | 27 ± 2 |
| C=[C-][N+]1=CC=CC1 | 112 ± 2 |
| C#C[N+]1=CCC[CH-]1 | 187 ± 2 |